Computed reactions, easiest found (electronic energies, gas phase; relative to separate molecules; products apart, ions in contact; closed-shell steps only)

**NC(=O)[C@@H]1C(=O)NC(=O)[C@H]1Oc1ccccc1**
1. NC(=O)[C@@H]1C(O)=NC(=O)[C@H]1Oc1ccccc1; barrier 56.2 ± 1.2 kcal/mol   ΔE = 19.4 ± 1.2 kcal/mol  ([1,3] hydrogen shift)
**C=N/C(O)=N/C.CSC(N)Cl**
1. CN/C(O)=N\CNC(Cl)SC; barrier 16.0 ± 0.8 kcal/mol   ΔE = -19.3 ± 0.8 kcal/mol  (addition)
2. C/N=C(\O)NCNC(Cl)SC; barrier 33.7 ± 0.8 kcal/mol   ΔE = -21.4 ± 0.8 kcal/mol  (addition)
3. CN/C(O)=N\CC(N)(Cl)SC; barrier 41.1 ± 0.8 kcal/mol   ΔE = -28.4 ± 0.8 kcal/mol  (addition)
**C1=NSCC1.O=C1N=CC=N1**
1. O=C1N=CC(N2C=CCS2)N1; barrier 19.5 ± 0.8 kcal/mol   ΔE = -22.4 ± 0.8 kcal/mol  (addition)
2. C1#[N+]SCC1.Oc1ncc[n-]1; barrier 52.7 ± 2.1 kcal/mol   ΔE = 41.9 ± 2.2 kcal/mol  (hydrogen transfer between molecules)
**CCC(=C=O)C(=N)S**
1. CCC1=C(S)NC1=O; barrier 18.1 ± 0.6 kcal/mol   ΔE = 6.4 ± 0.6 kcal/mol  (ring closure (ring of 4))
2. CCC(=C=O)C(N)=S; barrier 25.6 ± 0.6 kcal/mol   ΔE = -12.8 ± 0.6 kcal/mol  ([1,3] hydrogen shift)
3. CCC1C(=O)NC1=S; barrier 41.2 ± 0.6 kcal/mol   ΔE = -18.6 ± 0.6 kcal/mol
4. CCC(=C=O)C#N.S; barrier 54.0 ± 0.6 kcal/mol   ΔE = 8.9 ± 0.6 kcal/mol  (loss of hydrogen sulfide)
**COC(=O)[C@@H]1C(=O)NC(=O)[C@H]1Br**
1. COC(=O)[C@@H]1C(=O)N=C(O)[C@H]1Br; barrier 54.6 ± 0.8 kcal/mol   ΔE = 14.6 ± 0.8 kcal/mol  ([1,3] hydrogen shift)
2. COC(=O)C(CBr)C(=O)N=C=O; barrier 109.8 ± 0.8 kcal/mol   ΔE = 16.6 ± 0.8 kcal/mol
**N#CC[C@@H]1C(=O)NC(=O)[C@H]1S**
1. N#CC[C@@H]1C(O)=NC(=O)[C@H]1S; barrier 56.5 ± 0.8 kcal/mol   ΔE = 16.8 ± 0.8 kcal/mol  ([1,3] hydrogen shift)
2. N#CC[C@@H]1C(=O)N=C(O)[C@H]1S; barrier 58.8 ± 0.8 kcal/mol   ΔE = 16.5 ± 0.8 kcal/mol  ([1,3] hydrogen shift)
3. N=C1C[C@@H]2C(=O)NC(=O)[C@H]2S1; barrier 63.9 ± 0.8 kcal/mol   ΔE = 7.8 ± 0.8 kcal/mol
4. C=C=N.O=C1C=C(S)C(=O)N1; barrier 66.0 ± 0.8 kcal/mol   ΔE = 44.5 ± 0.8 kcal/mol
5. N#CC/C=C(/O)NC(=O)C=S; barrier 67.8 ± 0.8 kcal/mol   ΔE = 37.9 ± 0.8 kcal/mol
6. N#CCC(C=S)C(=O)N[C]O; barrier 69.5 ± 0.8 kcal/mol   ΔE = 62.1 ± 0.8 kcal/mol
7. N#CCCC(=O)NC(=O)C=S; barrier 89.7 ± 0.8 kcal/mol   ΔE = 25.5 ± 0.8 kcal/mol
8. N#CCC(CS)C(=O)N=C=O; barrier 110.4 ± 0.8 kcal/mol   ΔE = 17.8 ± 0.8 kcal/mol
9. N#CCCC(S)C(=O)N=C=O; barrier 110.4 ± 0.8 kcal/mol   ΔE = 16.8 ± 0.8 kcal/mol